Calculated reactions (gas phase, no zero-point energy; products apart; from a machine-learned potential, ±1.8 kJ/mol)

reactant: C[C@@H:1]1[O:2][C@:3]1(C)[Br:4]
product: C[CH:1]([C:3](C)=[O:2])[Br:4]
bonds: broken C1–O2, C3–Br4; formed C1–Br4
barrier: 160 kJ/mol
reaction energy: -94 kJ/mol

reactant: C[C@@H]1O[C@:1]1([CH3:2])[Br:3]
product: CC1O[C:1]1=[CH2:2].[BrH:3]
bonds: broken C1–Br3, C2–H4; formed Br3–H4
barrier: 193 kJ/mol
reaction energy: +124 kJ/mol

reactant: C[C@@]1(Br)[C@H:2]([CH3:1])[O:3]1
product: CC(Br)([CH:2]=[CH2:1])[OH:3]
bonds: broken C1–H4, C2–O3; formed O3–H4
barrier: 242 kJ/mol
reaction energy: -43 kJ/mol

reactant: C[C@@H]1[O:1][C@@:2]1(Br)[CH3:3]
product: CC([OH:1])[C:2](Br)=[CH2:3]
bonds: broken O1–C2, C3–H4; formed O1–H4
barrier: 273 kJ/mol
reaction energy: -27 kJ/mol